Calculated relative energies of isomers, kJ/mol (electronic energies, gas phase; best shapes found)

C=C(CS)C1=C(S)CC(O)C1  0
SC[C@H]1CO[C@H]2CC(S)=C1C2  127 ± 3
[S-]C[C@H]1CO[C@H]2CC(=[SH+])[C@@H]1C2  179 ± 9
S[C@@]12C[C@H]3C[C@H]1[C@H](CO3)CS2  361 ± 3

---

CC(=O)[C@H]1CC[C@@H](Br)N1  0
C[C@](O)(Br)[C@H]1CCC=N1  13 ± 3
[C-]#[N+][C@H](CC)[C@@](C)(O)Br  101 ± 3

---

C1=Cc2cnsc2C1  0
N#CC1=C(S)CC=C1  21 ± 2
N=C=C1C=CCC1=S  109 ± 2
S=C1CC=CC12C=N2  199 ± 2

---

C=CN(C)[P+](=C)[O-]  0
C=CN(C)P1CO1  50 ± 2
C=CN(C)PC=O  78 ± 2

---

CC(=[NH2+])C(=C\O)/C(CS)=N\[S-]  0
CC(N)(C#CO)/C(CS)=N\S  9 ± 3
C[C@]1(N)/C(=N\S)CS[C@@H]1[C]O  11 ± 3

---

S=C1CNN=C(Cl)SN1  0
N=C1CNN(C(=S)Cl)S1  5 ± 3
N#CCNN(S)C(=S)Cl  34 ± 3
NC1=CNN(C(=S)Cl)S1  37 ± 3